Lowest calculated barriers found (electronic energies, gas phase; relative to separate molecules; products apart, ions in contact; closed-shell steps only)

{
  "reactant": "O=BC1=NC1.SC1=NC12CO2",
  "reactions_kcal_mol": [
    {
      "product": "O=BC1=[N+](C2=NC23CO3)C1.[SH-]",
      "barrier": 56.7,
      "reaction_energy": 45.3,
      "error": 2.1,
      "type": "substitution at carbon"
    }
  ]
}

---

{
  "reactant": "CC[C@](O)(CN)[C@@H](N)OC[SiH3]",
  "reactions_kcal_mol": [
    {
      "product": "CCC(O)(C=N)CN.OC[SiH3]",
      "barrier": 53.3,
      "reaction_energy": 17.9,
      "error": 0.8
    },
    {
      "product": "CCC(=O)C(N)OC[SiH3].CN",
      "barrier": 93.0,
      "reaction_energy": 16.3,
      "error": 0.8,
      "type": "loss of methylamine"
    }
  ]
}